Calculated reaction path (gas phase, no zero-point energy; ±1.3 kcal/mol)

CC(=O)C(=S)C1CN1 → C=[NH+]/C=C(/[S-])C(C)=O (ring opening)

15
reactant, positions in Å
C -0.99 1.03 -1.76
C -0.44 0.93 -0.36
O 0.32 1.76 0.10
C -0.88 -0.24 0.49
S -2.47 -0.58 0.60
C 0.14 -1.01 1.21
C 1.52 -1.12 0.63
N 1.30 -0.33 1.83
H -2.05 1.24 -1.71
H -0.47 1.82 -2.29
H -0.88 0.08 -2.28
H -0.25 -1.83 1.79
H 1.72 -0.61 -0.30
H 2.04 -2.06 0.79
H 1.27 0.66 1.57

15
transition state, 36 kcal/mol above the reactant
C -1.32 1.46 -1.59
C -0.49 1.00 -0.42
O 0.45 1.66 -0.01
C -0.87 -0.29 0.27
S -2.40 -0.92 0.09
C 0.05 -0.91 1.14
C 2.03 -1.46 0.85
N 1.30 -0.44 1.51
H -2.32 1.70 -1.25
H -0.85 2.34 -2.02
H -1.41 0.67 -2.32
H -0.26 -1.83 1.61
H 1.89 -1.62 -0.21
H 2.62 -2.16 1.43
H 1.48 0.51 1.23

15
product, -4 kcal/mol relative to the reactant
C -1.43 1.97 -1.14
C -0.47 1.03 -0.48
O 0.67 1.41 -0.22
C -0.92 -0.38 -0.17
S -2.48 -0.84 -0.56
C -0.03 -1.26 0.43
C 2.16 -1.68 1.33
N 1.24 -0.93 0.76
H -2.35 2.04 -0.55
H -0.95 2.94 -1.24
H -1.72 1.58 -2.11
H -0.34 -2.27 0.66
H 1.93 -2.70 1.58
H 3.13 -1.25 1.51
H 1.45 0.05 0.51

Bond lengths, start to saddle to product (Å; atoms in order): C6–C7 1.50, 2.08, 2.40